Computed barriers for different R in [R]C1=CC1 (ring opening) (gas phase, no zero-point energy; lowest routes found; from a machine-learned potential)

R = chloro: ClC1=CC1 → C=C[C]Cl

| R | barrier (eV) | reaction energy (eV) |
|---|---|---|
| methylsulfinyl | 1.12 ± 0.02 | 0.45 ± 0.02 |
| mercapto | 1.12 ± 0.01 | 0.55 ± 0.01 |
| methylthio | 1.17 ± 0.02 | 0.49 ± 0.02 |
| hydroxy | 1.24 ± 0.01 | 0.27 ± 0.01 |
| methoxy | 1.28 ± 0.01 | 0.25 ± 0.01 |
| acetamido | 1.30 ± 0.02 | 0.48 ± 0.02 |
| trifluoromethoxy | 1.36 ± 0.03 | 0.39 ± 0.02 |
| bromo | 1.39 ± 0.01 | 0.93 ± 0.09 |
| dimethylphosphino | 1.40 ± 0.02 | 0.83 ± 0.02 |
| chloro | 1.42 ± 0.01 | 0.89 ± 0.09 |